Calculated reactions, lowest barriers found (gas phase, no zero-point energy; reactants and products apart; from a machine-learned potential, ±2 kJ/mol)

reactant: CC(Cl)C(=O)N=N
product: CC(Cl)[C]O.N#N
barrier: 117 kJ/mol
reaction energy: -14 kJ/mol

reactant: CC(Cl)C(=O)N=N
product: [O-]C1=N[NH2+]CC1Cl
barrier: 200 kJ/mol
reaction energy: +12 kJ/mol

reactant: CC(Cl)C(=O)N=N
product: C=CC(=O)N=N.Cl
barrier: 261 kJ/mol
reaction energy: +71 kJ/mol

reactant: CC(Cl)C(=O)N=N
product: C/C(Cl)=C(\O)N=N
barrier: 323 kJ/mol
reaction energy: +9 kJ/mol

reactant: CC(Cl)C(=O)N=N
product: N=NC(=O)CCCl
barrier: 331 kJ/mol
reaction energy: -4 kJ/mol

reactant: CC(C)(C)C=C=O.NN
product: CC(C)(C)CC(=O)NN
barrier: 161 kJ/mol
reaction energy: -184 kJ/mol